Isomers by computed energy, kJ/mol (electronic energies, gas phase; best shapes found; ±2 kJ/mol)

isomer,energy
OC1=C[SiH2]C([SiH3])=CC1,0
OC1=C[SiH2]/C(=C/[SiH3])C1,32
OC1=C[SiH2]/C(=C\[SiH3])C1,35
O=C(C[SiH3])CC#C[SiH3],111
O/C(=C/[SiH3])CC#C[SiH3],156
O/C(=C/[SiH3])C1C=C1[SiH3],240

isomer,energy
N#CC(=C(Br)Br)C(N)C#CN,0
N=C=C1N[C]C(=C(Br)Br)C1N,96
NC=C=C(N)N=C=C=C(Br)Br,126

isomer,energy
Nc1cc[nH]c1,0
NC1=CC=NC1,32
N=C1C=CNC1,46
N=C1CC=NC1,51
NC1C=CN=C1,83
[C-]#[N+]CC(=C)N,126

isomer,energy
CCO/C=C/S,0
SCC1CCO1,7
CCOCC=S,10